Computed activation energies (electronic energies, gas phase; closed-shell steps only)

N#CC(N)(CF)COc1ccccc1
1. N#C[C@]1(CF)CO[C@@]2(C=CC=CC2)N1; barrier 76 ± 1 kcal/mol
2. N#C[C@]1(CF)CO[C@@H]2C=CC=C[C@H]2N1; barrier 96 ± 1 kcal/mol
3. N#CC(N)(C=O)CF.c1ccccc1; barrier 113 ± 1 kcal/mol
Cc1ccc(C(N)(C#N)CBr)cc1
1. Cc1ccc(C([NH3+])(C#N)[CH-]Br)cc1; barrier 70 ± 1 kcal/mol  ([1,3] hydrogen shift)
2. C=C1C=CC(C(N)(C#N)CBr)C=C1; barrier 102 ± 1 kcal/mol  ([1,5] hydrogen shift)
3. CBr.Cc1ccc(C(=N)C#N)cc1; barrier 104 ± 1 kcal/mol  (loss of bromomethane)
C#CC(N)(C#N)CCC#N
1. C#C/C(C#N)=C\CC#N.N; barrier 73 ± 1 kcal/mol  (loss of ammonia)
2. C#C.N#CCCC(=N)C#N; barrier 79 ± 1 kcal/mol  (loss of acetylene)
Cc1ccc(CC(N)(F)C#N)cc1
1. Cc1ccc(CC(=N)C#N)cc1.F; barrier 47 ± 1 kcal/mol  (loss of hydrogen fluoride)
2. Cc1ccc(C)cc1.N#CC(=N)F; barrier 107 ± 1 kcal/mol
N#CC(N)Cc1ccco1
1. N=CCc1ccco1.[C-]#[NH+]; barrier 52 ± 1 kcal/mol
2. N#C[C@]1(N)C[C@]12C=CCO2; barrier 78 ± 1 kcal/mol
3. N#C[C@H]1C[C@@]2(CC=CO2)N1; barrier 79 ± 1 kcal/mol
4. N#C[C@H]1C[C@@]2(C=CCO2)N1; barrier 81 ± 1 kcal/mol
5. N#CC(N)/C=C1/C=CCO1; barrier 93 ± 1 kcal/mol  ([1,5] hydrogen shift)
6. N#C[C@H]1CC2=CC[C@@H](N1)O2; barrier 105 ± 1 kcal/mol
7. N#C[C@H]1CC2=CC[C@H](N1)O2; barrier 105 ± 1 kcal/mol
8. Cc1ccco1.N#CC=N; barrier 107 ± 1 kcal/mol
CCC(N)(C#N)CC(F)(F)F
1. C=C.N=C=C(N)CC(F)(F)F; barrier 72 ± 1 kcal/mol  (loss of ethylene)
2. C/C=C(\C#N)CC(F)(F)F.N; barrier 74 ± 1 kcal/mol  (loss of ammonia)
3. CCC(N)(C#N)C=C(F)F.F; barrier 75 ± 1 kcal/mol  (loss of hydrogen fluoride)
4. CC(F)(F)F.CCC(=N)C#N; barrier 106 ± 1 kcal/mol
5. CC.N#CC(=N)CC(F)(F)F; barrier 108 ± 1 kcal/mol  (loss of ethane)
CCCC(N)(C#N)OC(C)=O
1. CC(=O)O.CCCC(=N)C#N; barrier 28 ± 1 kcal/mol  (loss of acetic acid)
2. CC(=O)[C@H](C)C[C@@](N)(O)C#N; barrier 88 ± 1 kcal/mol
3. CCCC(N)(C#N)OC.[C-]#[O+]; barrier 110 ± 1 kcal/mol  (loss of carbon monoxide)
4. C[C@H]1OCCC[C@](N)(C#N)O1; barrier 121 ± 1 kcal/mol
C=CC(N)(C#N)CC(C)C
1. C/C=C(/N)C#N.C=C(C)C; barrier 55 ± 1 kcal/mol
2. CC(C)C[C@]1(C#N)N[C@H]1C; barrier 82 ± 2 kcal/mol
3. CC1(C)CCC(N)(C#N)C1; barrier 98 ± 1 kcal/mol
4. C[C@H]1CCC[C@](N)(C#N)C1; barrier 99 ± 1 kcal/mol
5. C=C.CC(C)CC(=N)C#N; barrier 110 ± 1 kcal/mol  (loss of ethylene)